Computed activation energies (gas phase, electronic energies; relative to separate molecules)

N=NOC(=N)N.OC[C@]12C[C@H]1N2
→ N#N.NC(N)=O.O/C=C1/CCN1: activation energy 0.39 ± 0.04 eV  (loss of nitrogen)

* * *

N/C(=C\F)CO
→ NC1(CF)CO1: activation energy 2.24 ± 0.02 eV
→ N/C(=C\O)CF: activation energy 2.81 ± 0.02 eV  ([1,3] hydrogen shift)
→ C=C(N)C(O)F: activation energy 3.05 ± 0.02 eV  ([1,3] shift of a group)
→ N[C@]1(O)C[C@@H]1F: activation energy 3.67 ± 0.09 eV
→ N/C(C=O)=C\F.[H][H]: activation energy 4.20 ± 0.02 eV  (loss of hydrogen)
→ C=O.N/C=C\F: activation energy 4.55 ± 0.02 eV  (loss of formaldehyde)

* * *

CC(=O)C1CS1.[C]1OC2CN12
→ C[C@](O)([C@@H]1CS1)N1C=C1.[C-]#[O+]: activation energy 1.37 ± 0.03 eV

* * *

[BH3-]O[N+](=O)/C=C/Cl
→ BO/[N+]([O-])=C\CCl: activation energy 0.74 ± 0.02 eV  ([1,5] hydrogen shift)
→ BON=O.C=CCl: activation energy 1.47 ± 0.02 eV
→ [BH3-]O[N+]1=CC(Cl)O1: activation energy 1.72 ± 0.02 eV  (ring closure (ring of 4))

* * *

C=N/C=C(/C)N.ClCC1=CC1
→ C=N[C@H](C(=C)N)[C@@H]1C[C@H]1CCl: activation energy 0.91 ± 0.03 eV  (addition)
→ C/C(N)=C/N(C)C1(CCl)C=C1: activation energy 1.45 ± 0.03 eV  (addition)

* * *

CC/C=C\OCl.NC=C=NCCl
→ CCC(C=O)/C(C=N)=N/CCl.Cl: activation energy 0.39 ± 0.09 eV
→ CC[C@H]1[C@@H](N)/C(=N\CCl)[C@H]1OCl: activation energy 0.96 ± 0.04 eV  ([2+2] cycloaddition)

* * *

NCC1=C(N=O)SCCC1
→ N/C=C1\CCCS\C1=N\O: activation energy 0.79 ± 0.03 eV  ([1,5] hydrogen shift)
→ O/N=C1/SCCCC12CN2: activation energy 1.33 ± 0.03 eV
→ N[C@H]1ON=C2SCCC[C@H]21: activation energy 1.81 ± 0.03 eV

* * *

CCNC(C)(C=O)C1C=C1
→ CCN/C(C)=C\OC1C=C1: activation energy 1.65 ± 0.03 eV  ([3,3] sigmatropic shift)
→ C1=CC1.CC/N=C(\C)C=O: activation energy 2.00 ± 0.03 eV
→ C=C/C=C(/C)C=O.CC=N: activation energy 2.57 ± 0.09 eV